Isomers, calculated energies in eV (gas phase, electronic energies; best shapes found)

C=C(CNC=O)C(F)CCC  0.00
CCC[C@@H](F)[C@@]1(O)CC=NC1  0.11 ± 0.03
CCC[C@@H](F)[C@]12CN[C@H](C1)O2  1.20 ± 0.03
CCC[C@@H](F)[C@@]1([O-])CC=[NH+]C1  1.90 ± 0.03

---

CCNC(=S)[C@@H](N)[C@](C)(O)Br  0.00
C[C@@](O)(Br)[C@H](N)[C@@]1(S)CCN1  1.30 ± 0.04
C[C@@](O)(Br)[C@H](N)[C@@]1([S-])CC[NH2+]1  1.69 ± 0.04

---

C/C=C1\C(F)=CCC12CC2  0.00
C=CC1=C(F)CCC12CC2  0.09 ± 0.03
FC12CC=C1C1(CC2)CC1  0.90 ± 0.03
C=C[C@@]12[C@@H](F)CC[C@]13C[C@@H]32  1.07 ± 0.03
C=C[C@@]12[C@H](F)[C@@H]1CC21CC1  1.54 ± 0.03
C=CC1=C2CCC1(F)CC2  2.23 ± 0.09

---

N=C(Br)[C@@H]1[C@@H](O)COC1(F)F  0.00
N/C(Br)=C1\C(O)COC1(F)F  0.25 ± 0.03
N[C@@](F)(Br)C1=C(F)OC[C@@H]1O  0.66 ± 0.03

---

C/N=C(\F)C[C@@H](C)[C@@H](C)S  0.00
C[C@H](/C=C(/F)CN)[C@@H](C)S  0.41 ± 0.03
C[C@H](/C=C(\F)CN)[C@@H](C)S  0.43 ± 0.03
C[C@H](C[C@]1(F)CN1)[C@@H](C)S  0.74 ± 0.03

---

CC1=C(C#N)C(C)CP1  0.00
C=C1PCC(C)C1=C=N  1.27 ± 0.03
CC1CPC2=C1C(=N)C2  1.49 ± 0.03
C=C1PC[C@@H](C)[C@]12C=N2  2.01 ± 0.03
C=C1PC[C@@H](C)[C@@]12C=N2  2.01 ± 0.03

---

CCC=C=C=CCO  0.00
CCC=C=CC1CO1  0.14 ± 0.01
CCCC#CC1CO1  0.19 ± 0.01

---

N#C/C(=N\C=C=O)C(=O)Cl  0.00
[C-]#[N+]/C(=N\C=C=O)C(=O)Cl  0.86 ± 0.03
N#COC(Cl)=C=NC=C=O  2.51 ± 0.03
N#COC#C/N=C/C(=O)Cl  2.72 ± 0.03
O=C=CN(C#CCl)N=C=O  3.33 ± 0.03

---

CCSC(C(C)=O)C(C)C  0.00
CCS/C(=C(/C)O)C(C)C  0.36 ± 0.03
CC(C)[C@@]1([C@H](C)O)CCS1  0.52 ± 0.03

---

CC#CC1=COP(C)N1  0.00
C=C=C=C1COP(C)N1  0.54 ± 0.03
C=C=CC(=N)COP=C  1.35 ± 0.03
C=C=C=C(N)COP=C  1.72 ± 0.03